Lowest calculated barriers found (gas phase, no zero-point energy; reactants and products apart; closed-shell steps only; machine-learned potential, ±0.8 kcal/mol)

**C/C(Cl)=C(/N)Br.OCCCCF**
  C[C@@](Cl)(OCCCCF)[C@H](N)Br   barrier 62.4 kcal/mol; ΔE = -17.9 kcal/mol  (addition)
  C[C@@H](C(=N)Br)[C@@H](O)CCCF.Cl   barrier 65.4 kcal/mol; ΔE = -14.1 kcal/mol
  C[C@@](Cl)([C@@H](CF)CCO)[C@H](N)Br   barrier 96.8 kcal/mol; ΔE = -19.8 kcal/mol  (addition)